Easiest reactions found, calculated (gas phase, electronic energies; reactants and products apart; closed-shell steps only; from a machine-learned potential)

Reactions of C=C(C(C)C)C(N)NC

| product | barrier (kJ/mol) | reaction energy (kJ/mol) |
|---|---|---|
| C/C(=C\N)C(C)C.C=N | 198 ± 3 | 56 ± 3 |
| C=C(C=N)C(C)C.CN | 227 ± 3 | 46 ± 3 |
| C=C(/C=N/C)C(C)C.N | 244 ± 3 | 32 ± 3 |
| CN[C@H]1N[C@]1(C)C(C)C | 325 ± 9 | 25 ± 3 |

---

Reactions of C=C(O)/C(=C/CC)OC

| product | barrier (kJ/mol) | reaction energy (kJ/mol) |
|---|---|---|
| CCC1CC(O)=C1OC | 174 ± 2 | 30 ± 2 |
| CC/C=C(\OC)C(C)=O | 237 ± 2 | -44 ± 2 |
| C=C(O)C(=O)C(C)CC | 320 ± 2 | -112 ± 2 |

---

Reactions of C1=C[SiH2]C2OC2=C1

| product | barrier (kJ/mol) | reaction energy (kJ/mol) |
|---|---|---|
| O=C1C=C[C@H]2[SiH2][C@@H]12 | 62 ± 2 | -162 ± 2 |
| C1=C[C@H]2O[C@@H]2[SiH]=C1 | 159 ± 2 | 117 ± 2 |
| O=C1C=CC[SiH]=C1 | 255 ± 2 | -154 ± 2 |

---

Reactions of C#CC(C)(F)Cl.CC(=N)C(C)=N

| product | barrier (kJ/mol) | reaction energy (kJ/mol) |
|---|---|---|
| CC1=C(C)NC(C(C)(F)Cl)=CN1 | 124 ± 4 | -199 ± 4 |
| C=C(N/C=C/C(C)(F)Cl)C(C)=N | 158 ± 4 | -149 ± 4 |
| C#CC(F)(Cl)CN/C(C)=C(/C)N | 229 ± 4 | -15 ± 4 |

---

Reactions of CC(=O)[OH+]CCCCl

| product | barrier (kJ/mol) | reaction energy (kJ/mol) |
|---|---|---|
| CC(=[OH+])OCCCCl | 116 ± 2 | -84 ± 2 |

---

Reactions of COC1=CCNC1=O

| product | barrier (kJ/mol) | reaction energy (kJ/mol) |
|---|---|---|
| COC1=CCN=C1O | 227 ± 2 | 44 ± 2 |
| COC1=C([O-])[NH+]=CC1 | 233 ± 3 | 175 ± 2 |
| COc1cc[nH]c1O | 437 ± 2 | 60 ± 2 |
| C=O.OC1=C=CCN1 | 460 ± 3 | 295 ± 2 |
| CO/C(C=O)=C/C=N | 472 ± 2 | 141 ± 2 |

---

Reactions of CC/N=C/NP

| product | barrier (kJ/mol) | reaction energy (kJ/mol) |
|---|---|---|
| CCN/C=N/P | 199 ± 2 | 1 ± 2 |
| CCN=C=N.P | 343 ± 9 | 102 ± 2 |
| C=NC(C)NP | 364 ± 9 | 47 ± 2 |

---

Reactions of NO[C@]1(O)C(Cl)=CC[C@H]1O

| product | barrier (kJ/mol) | reaction energy (kJ/mol) |
|---|---|---|
| NO.O=C1C(Cl)=CCC1O | 190 ± 3 | 42 ± 3 |
| N=O.OC1=C(Cl)CCC1O | 217 ± 3 | 122 ± 3 |
| NOC1=C(Cl)C=CC1O.O | 279 ± 3 | 98 ± 3 |
| NO[C@]12O[C@@]1(Cl)CC[C@H]2O | 317 ± 3 | 55 ± 3 |